Lowest calculated barriers found (gas phase, electronic energies; relative to separate molecules; products apart, ions in contact; closed-shell steps only)

**CC[C@](C)(F)[Si@@H](C)O**
1. CC[C@H](C)[Si@](C)(O)F; reaction energy -56.7 ± 0.6 kcal/mol, activation energy 36.4 ± 0.6 kcal/mol
2. C/C=C(\C)[SiH](C)O.F; reaction energy 10.9 ± 0.6 kcal/mol, activation energy 47.4 ± 0.6 kcal/mol
3. C=C(CC)[SiH](C)O.F; reaction energy 12.5 ± 0.6 kcal/mol, activation energy 47.7 ± 0.6 kcal/mol
4. C.CCC(C)(F)[SiH]=O; reaction energy 43.3 ± 0.6 kcal/mol, activation energy 70.3 ± 0.6 kcal/mol
5. CCC(C)F.C[SiH]=O; reaction energy 37.8 ± 0.6 kcal/mol, activation energy 73.1 ± 0.6 kcal/mol
6. CC/C(C)=[Si](/C)O.F; reaction energy 35.3 ± 0.6 kcal/mol, activation energy 74.7 ± 0.6 kcal/mol
7. [CH2-][Si@@H]([OH2+])[C@@](C)(F)CC; reaction energy 70.3 ± 0.6 kcal/mol, activation energy 75.6 ± 0.6 kcal/mol

---

**CCN1[C@H]2CON[C@]21F**
1. CC/N=C/CON[C]F; reaction energy 21.1 ± 0.6 kcal/mol, activation energy 41.6 ± 0.6 kcal/mol
2. CCNC1CON=C1F; reaction energy -22.4 ± 0.6 kcal/mol, activation energy 53.4 ± 0.6 kcal/mol
3. C/C=N/C1(F)CCON1; reaction energy -29.0 ± 0.6 kcal/mol, activation energy 60.4 ± 0.6 kcal/mol
4. CCN1C2=NOCC21.F; reaction energy 41.8 ± 0.7 kcal/mol, activation energy 74.2 ± 0.6 kcal/mol
5. CCNC1(F)C=CON1; reaction energy -24.9 ± 0.6 kcal/mol, activation energy 75.4 ± 0.7 kcal/mol

---

**CC(=O)/N=C/[C@H]1C[C@@H]1O**
1. CC(=O)N/C=C/CC=O; reaction energy -22.0 ± 0.6 kcal/mol, activation energy 38.6 ± 0.6 kcal/mol
2. CC(=O)N1C=CCC1O; reaction energy -31.2 ± 0.6 kcal/mol, activation energy 39.4 ± 0.6 kcal/mol
3. CC(=O)/N=C/C(C)C=O; reaction energy -14.6 ± 0.6 kcal/mol, activation energy 73.3 ± 0.6 kcal/mol

---

**CCC1(O)OCCCN1C**
1. CCC(=O)N(C)CCCO; reaction energy -6.5 ± 0.7 kcal/mol, activation energy 36.6 ± 0.7 kcal/mol
2. CCC(=O)OCCCNC; reaction energy -4.1 ± 0.7 kcal/mol, activation energy 40.1 ± 0.7 kcal/mol
3. C/C=C1/OCCCN1C.O; reaction energy 25.4 ± 0.7 kcal/mol, activation energy 51.4 ± 0.8 kcal/mol
4. C/C=C(\O)N(C)CCCO; reaction energy 19.6 ± 0.7 kcal/mol, activation energy 73.0 ± 0.7 kcal/mol
5. CC.CN1CCCOC1=O; reaction energy -4.8 ± 0.7 kcal/mol, activation energy 75.6 ± 0.7 kcal/mol
6. C/C=C(\O)OCCCNC; reaction energy 21.2 ± 0.7 kcal/mol, activation energy 77.3 ± 0.7 kcal/mol

---

**C=C(O)OC(Cl)N(C)C=O**
1. C/N=C/Cl.O=CCC(=O)O; reaction energy 2.0 ± 0.7 kcal/mol, activation energy 38.6 ± 0.7 kcal/mol
2. C=C=O.CN(C=O)C(O)Cl; reaction energy 8.3 ± 0.7 kcal/mol, activation energy 47.7 ± 0.7 kcal/mol
3. CC(=O)OC(Cl)N(C)C=O; reaction energy -26.2 ± 0.7 kcal/mol, activation energy 50.3 ± 0.7 kcal/mol
4. CN(C=O)C(Cl)CC(=O)O; reaction energy -32.2 ± 0.7 kcal/mol, activation energy 52.8 ± 0.7 kcal/mol
5. C=C(O)OC(Cl)O/C=N/C; reaction energy 17.6 ± 0.7 kcal/mol, activation energy 79.3 ± 0.7 kcal/mol
6. CN1COCC(=O)OC1Cl; reaction energy 0.4 ± 0.7 kcal/mol, activation energy 81.5 ± 0.8 kcal/mol
7. C[C@]1(O)CN(C=O)[C@H](Cl)O1; reaction energy -21.2 ± 0.7 kcal/mol, activation energy 86.9 ± 0.7 kcal/mol

---

**B[Si]1(C)CO1.Oc1ccoc1**
1. C[Si@]1(O)[BH2-][C@H]2[O+]=CC=C2OC1; reaction energy -60.9 ± 0.8 kcal/mol, activation energy 31.7 ± 0.8 kcal/mol
2. B[Si@]1(C)O[C@@H]1[C@@H]1OCC=C1O; reaction energy -14.8 ± 0.8 kcal/mol, activation energy 62.7 ± 0.8 kcal/mol

---

**O=C1OCC(C(=O)O)P1**
1. O=C1O[C@]2(O)OC[C@H]1P2; reaction energy 18.4 ± 0.6 kcal/mol, activation energy 55.8 ± 0.6 kcal/mol
2. O=C(O)C1COC(O)=P1; reaction energy 11.6 ± 0.6 kcal/mol, activation energy 58.7 ± 0.6 kcal/mol
3. O=C=PC(CO)C(=O)O; reaction energy 14.6 ± 0.6 kcal/mol, activation energy 60.4 ± 0.6 kcal/mol
4. O.O=C=C1COC(=O)P1; reaction energy 34.9 ± 0.6 kcal/mol, activation energy 75.1 ± 0.6 kcal/mol
5. O=C1OCCP1.O=C=O; reaction energy -6.1 ± 0.6 kcal/mol, activation energy 75.6 ± 0.6 kcal/mol
6. O=C(O)C(=P)CO.[C-]#[O+]; reaction energy 29.6 ± 0.6 kcal/mol, activation energy 79.3 ± 0.6 kcal/mol

---

**CCP[C@H](CS)[C@H](S)CN**
1. CCP[C@H](CS)[C@H]([S-])C=[NH2+].[H][H]; reaction energy 46.8 ± 0.7 kcal/mol, activation energy 66.0 ± 0.7 kcal/mol
2. C=C(PCC)C(S)CN.S; reaction energy 20.6 ± 0.7 kcal/mol, activation energy 76.0 ± 0.7 kcal/mol
3. CCPC(C=S)CS.CN; reaction energy 22.3 ± 0.7 kcal/mol, activation energy 76.3 ± 0.7 kcal/mol
4. CCPSC(CN)CCS; reaction energy -11.5 ± 0.7 kcal/mol, activation energy 78.6 ± 0.7 kcal/mol

---

**C=C(O)NNC.CC(=O)C(O)Br**
1. C=C=O.CC(=O)C=O.C[NH2+]N.[Br-]; reaction energy 5.9 ± 0.8 kcal/mol, activation energy 32.7 ± 0.8 kcal/mol

---

**CB[C@H]1C[C@H]1O**
1. CBC/C=C\O; reaction energy -8.5 ± 0.4 kcal/mol, activation energy 27.1 ± 0.4 kcal/mol
2. C/B=C/CCO; reaction energy 11.6 ± 0.4 kcal/mol, activation energy 41.9 ± 0.4 kcal/mol
3. C[BH-]1CCC=[O+]1; reaction energy -22.9 ± 0.4 kcal/mol, activation energy 42.7 ± 0.5 kcal/mol
4. CB=CC(C)O; reaction energy 6.4 ± 0.5 kcal/mol, activation energy 47.4 ± 0.5 kcal/mol
5. CB/C=C\CO; reaction energy -4.5 ± 0.4 kcal/mol, activation energy 52.9 ± 0.4 kcal/mol

---

**FC(=S)[C@H]1OC[C@H](F)O1**
1. O=CC(F)O/C=C(/F)S; reaction energy 18.8 ± 0.6 kcal/mol, activation energy 63.5 ± 0.7 kcal/mol
2. F.FC(=S)C1OC=CO1; reaction energy 22.2 ± 0.6 kcal/mol, activation energy 64.1 ± 0.6 kcal/mol
3. FC1=COCC(F)OS1; reaction energy 25.8 ± 0.6 kcal/mol, activation energy 67.3 ± 2.1 kcal/mol
4. F/C(S)=C1\OCC(F)O1; reaction energy 8.4 ± 0.6 kcal/mol, activation energy 70.4 ± 0.7 kcal/mol
5. F.FC1COC(=C=S)O1; reaction energy 30.3 ± 0.6 kcal/mol, activation energy 75.8 ± 0.6 kcal/mol
6. F[C@H]1CO[C@H](F)C(=S)O1; reaction energy -3.3 ± 0.6 kcal/mol, activation energy 83.4 ± 0.8 kcal/mol
7. O=CC(F)=S.O=CCF; reaction energy 22.5 ± 0.6 kcal/mol, activation energy 85.7 ± 0.6 kcal/mol

---

**C#CC1=NCC1=C=S**
1. C1=C=NCC#CSC=1; reaction energy 7.1 ± 0.6 kcal/mol, activation energy 26.0 ± 0.6 kcal/mol
2. C#CC(=C=C=S)N=C; reaction energy 4.5 ± 0.6 kcal/mol, activation energy 31.7 ± 0.6 kcal/mol
3. C#CC#[N+]CC#C[S-]; reaction energy 49.0 ± 2.1 kcal/mol, activation energy 50.9 ± 2.1 kcal/mol
4. C#CC1=C(C=S)C=N1; reaction energy 20.9 ± 0.6 kcal/mol, activation energy 78.8 ± 0.6 kcal/mol